Computed reactions and their energies (gas phase, no zero-point energy; relative to the pair in contact; products in contact; from a machine-learned potential)

O=Cc1ccc(Cl)cc1.[OH-]

| product | reaction energy (kJ/mol) | kind |
|---|---|---|
| O.O=Cc1[c-]cc(Cl)cc1 | 3 ± 3 | hydrogen transfer between molecules |

COCC=O.C[S-]

| product | reaction energy (kJ/mol) | kind |
|---|---|---|
| CO/C=C\[O-].CS | 45 ± 2 | hydrogen transfer between molecules |
| CO[CH-]C(O)SC | 145 ± 2 | addition |
| COCC([S-])OC | -21 ± 2 |  |

C=[NH2+].O=CS

| product | reaction energy (kJ/mol) | kind |
|---|---|---|
| NCOC=[SH+] | 43 ± 1 | addition |
| C=[NH+]C(O)S | 10 ± 2 | addition |
| [NH3+]CO[C]S | 187 ± 1 | addition |

C=[NH2+].CC(C)C=O

| product | reaction energy (kJ/mol) | kind |
|---|---|---|
| CC(C)C#[O+].CN | 86 ± 2 | hydrogen transfer between molecules |
| CC(C)C[NH3+].[C-]#[O+] | -99 ± 2 |  |